Calculated reactions, lowest barriers found (gas phase, no zero-point energy; products apart; closed-shell steps only; ±3 kJ/mol)

CCC/N=N\SC1(F)CC1
1. C=C.C=NNSC1(F)CC1; activation energy 269 kJ/mol; ΔE +123 kJ/mol  (loss of ethylene)
2. CC/C=N/N=S.FC1CC1; activation energy 331 kJ/mol; ΔE +125 kJ/mol